Partners for N#CC/C=C/O: lowest calculated barriers found (gas phase, electronic energies; reactants and products apart; closed-shell steps only; ±0.6 kcal/mol)

| partner | products | barrier (kcal/mol) | reaction energy (kcal/mol) |
|---|---|---|---|
| hydrazine | N=C(C/C=C/O)NN | 54 | -17 |
| furan | O/C=C/CC1=N[C@H]2C=C[C@@H]1O2 | 34 | 14 |
| methylamine | CNC(O)CCC#N | 43 | -23 |
| hydrogen bromide | N=C(Br)C/C=C/O | 29 | -6 |
| hydroxyborane | N#CCC(BO)CO | 15 | -30 |
| formic acid | N#CCCC=O.O=CO | 12 | -9 |
| dimethylborane | CB[C@H](CC#N)[C@H](C)O | 20 | -22 |
| trimethylphosphine | C.CP(C)O/C=C/CC#N | 70 | -10 |
| phosphine | N=C(P)C/C=C/O | 54 | -5 |
| vinyl alcohol | N#CCCC(O)CC=O | 28 | -35 |